Calculated reaction path (gas phase, no zero-point energy; machine-learned potential, ±3 kJ/mol)

CN1C=CCC1 → C[N+]1=CCC[CH-]1 (hydrogen shift)

Start (Å)
C 0.801 -0.556 0.364
N -0.505 0.084 0.565
C -0.671 0.926 -0.545
C 0.473 1.171 -1.195
C 1.590 0.453 -0.477
C -1.583 -0.835 0.858
H 0.660 -1.483 -0.210
H 1.264 -0.800 1.317
H -1.648 1.338 -0.746
H 0.599 1.871 -2.002
H 2.143 1.148 0.162
H 2.306 -0.034 -1.136
H -1.696 -1.601 0.079
H -2.520 -0.289 0.952
H -1.384 -1.334 1.804

Saddle point (Å), 251 kJ/mol above the start
C 0.798 -0.643 0.238
N -0.469 -0.081 0.426
C -0.675 0.812 -0.561
C 0.508 0.820 -1.332
C 1.615 0.491 -0.336
C -1.538 -0.752 1.133
H 0.553 -0.638 -1.342
H 1.138 -1.296 1.032
H -1.665 1.166 -0.792
H 0.639 1.485 -2.175
H 1.834 1.303 0.375
H 2.522 0.146 -0.820
H -1.876 -1.625 0.575
H -2.367 -0.062 1.258
H -1.189 -1.067 2.113

Product (Å), 125 kJ/mol from the start
C 0.813 -0.621 0.472
N -0.469 -0.214 0.389
C -0.722 0.712 -0.559
C 0.519 0.765 -1.403
C 1.592 0.334 -0.389
C -1.520 -0.777 1.218
H 0.454 0.003 -2.196
H 1.146 -1.069 1.395
H -1.738 0.822 -0.906
H 0.717 1.728 -1.864
H 1.893 1.207 0.211
H 2.479 -0.090 -0.851
H -1.945 -1.649 0.728
H -2.290 -0.026 1.367
H -1.103 -1.069 2.177

Bond lengths, start to saddle to product (Å; atoms in order): C1–H7 1.10, 1.60, 2.76; C4–H7 2.84, 1.46, 1.10


CC1=NC1(O)[NH2+][B-](O)(C=O)CF → CC(=N)C(=N)O.O=CB(O)CF

Start (Å)
O 2.965 2.360 -0.860
C 2.494 1.445 -0.201
B 1.162 0.655 -0.695
O 0.728 1.080 -1.966
C 1.256 -0.943 -0.553
F 1.240 -1.316 0.825
H 3.018 1.174 0.745
H 1.249 1.842 -2.235
H 2.176 -1.350 -0.972
H 0.418 -1.457 -1.028
C -1.754 -2.227 0.701
C -1.641 -0.768 0.862
N -1.956 0.148 1.694
C -1.317 0.555 0.428
N 0.028 1.110 0.492
O -2.022 1.306 -0.483
H -2.335 -2.644 1.520
H -0.756 -2.659 0.699
H -2.231 -2.461 -0.249
H 0.421 0.857 1.394
H -0.066 2.123 0.454
H -2.954 1.089 -0.397

Saddle point (Å), 135 kJ/mol above the start
O 2.760 2.538 -0.515
C 2.620 1.394 -0.106
B 1.840 0.359 -1.057
O 1.486 0.842 -2.257
C 1.530 -1.138 -0.694
F 1.770 -1.380 0.661
H 3.016 1.125 0.886
H 1.784 1.761 -2.330
H 2.159 -1.820 -1.273
H 0.493 -1.407 -0.906
C -2.324 -1.777 0.790
C -1.717 -0.502 1.342
N -1.660 -0.064 2.514
C -1.237 0.508 0.350
N -0.277 1.368 0.664
O -1.869 0.779 -0.781
H -2.737 -2.339 1.622
H -1.572 -2.387 0.284
H -3.140 -1.592 0.081
H -0.058 1.318 1.654
H -0.249 2.264 0.207
H -2.498 0.071 -0.959

Product (Å), -75 kJ/mol from the start
O 2.268 3.035 -0.208
C 2.143 2.049 0.502
B 2.263 0.605 -0.193
O 2.576 0.628 -1.504
C 2.291 -0.757 0.590
F 1.858 -0.567 1.916
H 1.936 2.183 1.576
H 2.635 1.550 -1.791
H 3.303 -1.164 0.640
H 1.653 -1.518 0.140
C -2.914 -1.690 -0.077
C -1.704 -0.907 0.348
N -1.012 -1.301 1.336
C -1.369 0.339 -0.428
N -0.230 0.888 -0.351
O -2.340 0.852 -1.218
H -2.952 -2.604 0.506
H -2.878 -1.941 -1.138
H -3.835 -1.133 0.111
H -0.228 -0.670 1.514
H -0.204 1.722 -0.936
H -3.137 0.319 -1.158

Bond lengths, start to saddle to product (Å; atoms in order): B3–N15 1.70, 2.91, 2.51; N13–C14 1.48, 2.28, 2.43; N15–H20 1.02, 1.01, 2.43; N13–H20 2.50, 2.28, 1.02